Calculated reactions, lowest barriers found (gas phase, no zero-point energy; relative to the pair in contact; products in contact; closed-shell steps only; machine-learned potential)

{
  "reactant": "N/C=C\\[N+](=O)[O-].[Cl-]",
  "reactions_kcal_mol": [
    {
      "product": "N/C=C/Cl.O=N[O-]",
      "barrier": 63.6,
      "reaction_energy": 31.0,
      "error": 0.5,
      "type": "substitution at carbon"
    },
    {
      "product": "C=C=N.O=NO.[Cl-]",
      "barrier": 73.7,
      "reaction_energy": 34.9,
      "error": 0.5
    }
  ]
}


{
  "reactant": "O=N[O-].O=[N+]([O-])/C=C\\[N+](=O)[O-]",
  "reactions_kcal_mol": [
    {
      "product": "O=NO.O=[N+]([O-])C=C=[N+]([O-])[O-]",
      "barrier": 4.8,
      "reaction_energy": 4.4,
      "error": 0.8,
      "type": "hydrogen transfer between molecules"
    },
    {
      "product": "O=NOC(C=[N+]([O-])[O-])[N+](=O)[O-]",
      "barrier": 8.7,
      "reaction_energy": -4.7,
      "error": 0.8,
      "type": "addition"
    },
    {
      "product": "O=NO/C=C/[N+](=O)[O-].O=N[O-]",
      "barrier": 46.7,
      "reaction_energy": 3.9,
      "error": 0.8,
      "type": "substitution at carbon"
    }
  ]
}


{
  "reactant": "CP(C)/C=C/[N+](=O)[O-].[Br-]",
  "reactions_kcal_mol": [
    {
      "product": "CP(C)/C=C\\Br.O=N[O-]",
      "barrier": 44.8,
      "reaction_energy": 21.2,
      "error": 0.8,
      "type": "substitution at carbon"
    },
    {
      "product": "CP(C)/C=C/N=O.[O-]Br",
      "barrier": 68.9,
      "reaction_energy": 54.5,
      "error": 0.7,
      "type": "substitution at oxygen"
    }
  ]
}


{
  "reactant": "CS(=O)/C=C\\[N+](=O)[O-].O=P([O-])(O)O",
  "reactions_kcal_mol": [
    {
      "product": "CS(=O)/C=C/OP(=O)([O-])O.O=NO",
      "barrier": 59.3,
      "reaction_energy": -12.9,
      "error": 0.9
    }
  ]
}


{
  "reactant": "CC(=O)[O-].O=[N+]([O-])/C=C\\Cl",
  "reactions_kcal_mol": [
    {
      "product": "CC(=O)O/C=C\\[N+](=O)[O-].[Cl-]",
      "barrier": 11.3,
      "reaction_energy": -12.1,
      "error": 0.7,
      "type": "substitution at carbon"
    },
    {
      "product": "CC(=O)O/C=C/[N+](=O)[O-].[Cl-]",
      "barrier": 41.5,
      "reaction_energy": -6.3,
      "error": 0.7,
      "type": "substitution at carbon"
    },
    {
      "product": "CC(=O)O/C=C/Cl.O=N[O-]",
      "barrier": 49.6,
      "reaction_energy": 3.9,
      "error": 0.7,
      "type": "substitution at carbon"
    }
  ]
}


{
  "reactant": "O=[N+]([O-])/C=C/c1ccccc1.[Br-]",
  "reactions_kcal_mol": [
    {
      "product": "[O-]/N=C(/O)C(Br)c1ccccc1",
      "barrier": 107.7,
      "reaction_energy": 4.4,
      "error": 2.2
    }
  ]
}


{
  "reactant": "O=[N+]([O-])/C=C/C1CO1.[CH2-]C#N",
  "reactions_kcal_mol": [
    {
      "product": "N#CC[O-].O=N/C=C/C1CO1",
      "barrier": 14.3,
      "reaction_energy": -13.2,
      "error": 0.8,
      "type": "substitution at oxygen"
    }
  ]
}


{
  "reactant": "C=C[O-].O=[N+]([O-])/C=C/C(F)(F)F",
  "reactions_kcal_mol": [
    {
      "product": "C=COC(C=[N+]([O-])[O-])C(F)(F)F",
      "barrier": 3.1,
      "reaction_energy": -18.9,
      "error": 0.8,
      "type": "addition"
    }
  ]
}